[3,3] sigmatropic shift, calculated barrier and reaction energy (electronic energies, gas phase; closed-shell steps only; machine-learned potential)

barrier, reaction energy in kJ/mol
- C#C[C@@]1(P)B(C)C[C@@H]1C(=C)N → CB1C/C=C(\N)CC=C=C1P: 111 ± 3, -51 ± 3
- O=c1oocc1[SiH3] → O=CC1([SiH3])OC1=O: 121 ± 9, -76 ± 2
- C=C(OC#CCl)C(=C)C(O)F → C=C=C(CC(Cl)=C=O)C(O)F: 124 ± 3, -110 ± 3
- C[C@@H](Cl)[C@H](C#CS)N=C=N → CC(Cl)C=C=C(S)NC#N: 147 ± 3, -22 ± 3
- C=C1CN1C(=O)CN → C=C1COC(CN)=N1: 165 ± 9, -119 ± 2
- C=C[C@@](C)(N)[C@](C)(Cl)C(C)=O → C/C(N)=C/CO/C(C)=C(\C)Cl: 165 ± 3, 55 ± 3
- C/N=N/C(C)(CN=N)NC → C=NNN(C)/N=C(\C)NC: 174 ± 3, 31 ± 3
- C=C(CO)OC1(C)N=C1Cl → CC1=C(Cl)N1CC(=O)CO: 191 ± 3, 84 ± 3
- C=C=CCC(C)(CC)C(C)=O → C=CC(=C)O/C(C)=C(/C)CC: 211 ± 2, 7 ± 2
- C=N[C@@H]1CC(=C)CO[C@@]1(C)Br → C=C1CC/N=C/C(C)(Br)OC1: 228 ± 3, 57 ± 3
- C=NC1CC(C(C)=O)=CN1 → C=C(C(C)=O)C1CN=CN1: 259 ± 3, -15 ± 3
- CC1C=C(Br)CC(=O)C1 → C=C1CC(Br)(/C=C\C)O1: 352 ± 9, 164 ± 3